Calculated reactions, lowest barriers found (gas phase, no zero-point energy; reactants and products apart; closed-shell steps only)

Reactions of C#CC1CC=N1.CC(Cl)CC=N

| product | barrier (kJ/mol) | reaction energy (kJ/mol) |
|---|---|---|
| C[C@H](Cl)C[C@@H](N)C=C=C1CC=N1 | 134 ± 4 | -98 ± 4 |

Reactions of O=C1COC1=C=NO

| product | barrier (kJ/mol) | reaction energy (kJ/mol) |
|---|---|---|
| ON=C=C1OC=C1O | 368 ± 2 | 99 ± 2 |

Reactions of C=C/C(F)=N/C#N

| product | barrier (kJ/mol) | reaction energy (kJ/mol) |
|---|---|---|
| N#CN1CC=C1F | 220 ± 2 | 117 ± 2 |
| C=C=C(F)NC#N | 342 ± 2 | 132 ± 2 |
| C=C=C=NC#N.F | 344 ± 2 | 195 ± 2 |

Reactions of C#C[C@H]1O[C@@]2(C[C@H]2N)S1

| product | barrier (kJ/mol) | reaction energy (kJ/mol) |
|---|---|---|
| C#C[C@H]1OC(=C)[C@@H](N)S1 | 135 ± 3 | -121 ± 3 |
| C#C/C=[O+]\[C@]1([S-])C[C@H]1N | 166 ± 9 | 150 ± 9 |
| C#CC=S.NC1CC1=O | 190 ± 3 | 68 ± 3 |
| N[C@@H]1C[C@@]12OC=C=CS2 | 270 ± 3 | -10 ± 3 |
| C#CC1OC2(C=C2)S1.N | 273 ± 3 | 130 ± 3 |

Reactions of C=C(S)CPC(=O)F

| product | barrier (kJ/mol) | reaction energy (kJ/mol) |
|---|---|---|
| C=C(S)CC(=O)PF | 161 ± 2 | -10 ± 2 |
| C=C1CPC(=O)S1.F | 167 ± 2 | -1 ± 2 |
| OC1(F)CC(=S)CP1 | 178 ± 2 | -8 ± 2 |
| C=C(S)CP=C=O.F | 209 ± 2 | 69 ± 2 |
| C=C(S)COC(F)=P | 220 ± 2 | 128 ± 2 |
| FC1OCC(=S)CP1 | 272 ± 3 | 43 ± 2 |
| C=C1CS1.O=C(F)P | 308 ± 9 | 145 ± 2 |

Reactions of CC(=N)C(=N)O.CCS/C=C/Cl

| product | barrier (kJ/mol) | reaction energy (kJ/mol) |
|---|---|---|
| CCSCC(Cl)NC(=O)C(C)=N | 174 ± 4 | -121 ± 4 |

Reactions of ONC1(Cl)C=C(CF)C1

| product | barrier (kJ/mol) | reaction energy (kJ/mol) |
|---|---|---|
| Cl.O/N=C1\C=C(CF)C1 | 116 ± 3 | 25 ± 3 |
| C=C(/C=C(/Cl)NO)CF | 157 ± 3 | -18 ± 3 |

Reactions of C1=CN=CCN=1

| product | barrier (kJ/mol) | reaction energy (kJ/mol) |
|---|---|---|
| C=C/N=C\C#N | 37 ± 9 | -185 ± 2 |
| C#CN=C.C#N | 143 ± 2 | 8 ± 2 |
| [C-]#[N+]C=C=NC | 164 ± 2 | -55 ± 2 |
| [C]1C=NCC=N1 | 203 ± 9 | 16 ± 2 |
| c1cnccn1 | 206 ± 2 | -299 ± 2 |